Computed reactions, easiest found (gas phase, no zero-point energy; reactants and products apart; machine-learned potential)

Reactant: SCC1=C2OCC2O1
Product: O=C(CS)C1=CCO1
Barrier: 82 ± 3 kJ/mol
Reaction energy: -245 ± 2 kJ/mol

Reactant: SCC1=C2OCC2O1
Product: C=COC(=C=O)CS
Barrier: 90 ± 2 kJ/mol
Reaction energy: -210 ± 2 kJ/mol

* * *

Reactant: CC(C)C(=O)SPO
Product: CC(C)C(=S)OPO
Barrier: 128 ± 2 kJ/mol
Reaction energy: 19 ± 2 kJ/mol

Reactant: CC(C)C(=O)SPO
Product: CC(C)C=O.OP=S
Barrier: 191 ± 3 kJ/mol
Reaction energy: 44 ± 2 kJ/mol

Reactant: CC(C)C(=O)SPO
Product: CC(C)C1(O)OPS1
Barrier: 199 ± 2 kJ/mol
Reaction energy: 79 ± 2 kJ/mol

Reactant: CC(C)C(=O)SPO
Product: CC(C)C(=O)S.O=P
Barrier: 221 ± 2 kJ/mol
Reaction energy: 169 ± 2 kJ/mol

Reactant: CC(C)C(=O)SPO
Product: CCC.O=C1SP1O
Barrier: 324 ± 2 kJ/mol
Reaction energy: 97 ± 2 kJ/mol

* * *

Reactant: C=N[C]C1=CC1
Product: [C-]#[N+]CCC#C
Barrier: 178 ± 2 kJ/mol
Reaction energy: -195 ± 2 kJ/mol

Reactant: C=N[C]C1=CC1
Product: C=N[C@H]1C2=C[C@H]21
Barrier: 189 ± 2 kJ/mol
Reaction energy: -2 ± 2 kJ/mol

Reactant: C=N[C]C1=CC1
Product: C1=NCC2CC=12
Barrier: 201 ± 2 kJ/mol
Reaction energy: 58 ± 9 kJ/mol

Reactant: C=N[C]C1=CC1
Product: C1=CC=1.[C-]#[N+]C
Barrier: 243 ± 2 kJ/mol
Reaction energy: 84 ± 2 kJ/mol

* * *

Reactant: C=C(F)ONC.FC1=CN=[PH]=C1F
Product: CNO[C@H](F)C[C@H]1N=PC(F)=C1F
Barrier: 106 ± 4 kJ/mol
Reaction energy: -123 ± 4 kJ/mol

Reactant: C=C(F)ONC.FC1=CN=[PH]=C1F
Product: CNOC(C)(F)P1=NC=C(F)C=1F
Barrier: 126 ± 4 kJ/mol
Reaction energy: -126 ± 4 kJ/mol